Computed reactions, easiest found (gas phase, no zero-point energy; relative to separate molecules; machine-learned potential, ±3 kJ/mol)

From [N-]=[N+]=CO.c1ccncc1
1. O[C@H]1N=N[C@@H]2C=NC=C[C@H]12; energy change -61 kJ/mol, barrier 71 kJ/mol  ([3+2] cycloaddition)
2. O[C@H]1N=N[C@@H]2N=CC=C[C@@H]21; energy change -66 kJ/mol, barrier 78 kJ/mol  ([3+2] cycloaddition)
3. O[C@H]1N=N[C@H]2N=CC=C[C@H]21; energy change -65 kJ/mol, barrier 82 kJ/mol  ([3+2] cycloaddition)
4. O[C@H]1N=N[C@H]2C=CC=CN12; energy change -66 kJ/mol, barrier 86 kJ/mol  (cycloaddition)
5. O[C@H]1N=NN2C=CC=C[C@@H]12; energy change -36 kJ/mol, barrier 90 kJ/mol  ([3+2] cycloaddition)